Calculated start, saddle point and product (electronic energies, gas phase; ±0.5 kcal/mol)

C=C/N=C(/Br)C=N → BrC1=CNCC=N1 (ring closure (ring of 6))

Reactant (Å):
C -0.27 -1.16 1.50
C 0.86 -1.07 0.79
N 1.43 0.11 0.27
C 0.85 0.89 -0.53
Br 1.81 2.43 -1.13
C -0.47 0.81 -1.20
N -1.55 0.75 -0.53
H -0.90 -0.30 1.66
H -0.54 -2.10 1.93
H 1.51 -1.92 0.66
H -0.42 0.86 -2.29
H -2.35 0.72 -1.16

Transition state (Å), 18.1 kcal/mol above it:
C -0.42 -0.79 1.18
C 0.86 -1.00 0.70
N 1.56 0.01 0.15
C 0.87 0.98 -0.40
Br 1.85 2.45 -1.09
C -0.44 0.81 -0.95
N -1.37 0.08 -0.40
H -0.62 0.17 1.64
H -1.02 -1.62 1.52
H 1.32 -1.98 0.69
H -0.56 1.18 -1.96
H -2.04 -0.27 -1.09

Product (Å), at -15.5 kcal/mol:
C -0.62 -0.65 0.90
C 0.85 -0.92 0.68
N 1.57 -0.08 0.04
C 0.90 0.97 -0.57
Br 1.97 2.40 -1.17
C -0.40 0.88 -0.92
N -1.18 -0.09 -0.31
H -0.72 0.10 1.70
H -1.16 -1.54 1.19
H 1.31 -1.83 1.04
H -0.85 1.50 -1.68
H -1.70 -0.71 -0.92

Changing bonds at start, saddle and product (Å; atoms numbered as listed): C1–N7 3.07, 2.04, 1.45